Calculated reactions (gas phase, electronic energies; closed-shell steps only; from a machine-learned potential)

CC1=C(N)C(S)CS1

| product | barrier (kJ/mol) | kind |
|---|---|---|
| C[C@@H]1SC[C@H]2S[C@@]12N | 179 ± 2 |  |
| Cc1sccc1N.S | 192 ± 3 | loss of hydrogen sulfide |
| CC(=S)[C@@]1(N)C[C@@H]1S | 251 ± 9 | [1,3] shift of a group |
| CC(=S)/C(N)=C\CS | 258 ± 3 |  |
| CS/C(C)=C(/N)C=S | 339 ± 3 |  |

---

C/N=C1\CC(S)P(C)C1

| product | barrier (kJ/mol) | kind |
|---|---|---|
| C/[NH+]=C1/CC([S-])P(C)C1 | 218 ± 3 | [1,5] hydrogen shift |
| C/N=C(\CC=S)CPC | 274 ± 3 |  |
| C/N=C(\C)CP(C)C=S | 349 ± 3 |  |

---

NN1SC(=S)N/C1=C\C=S

| product | barrier (kJ/mol) | kind |
|---|---|---|
| Nn1sc(=S)nc1/C=C\S | 22 ± 3 | [1,5] hydrogen shift |
| NN1SC(S)=N/C1=C\C=S | 200 ± 3 | [1,3] hydrogen shift |
| S=C/C=C1\NC(=S)[NH2+]N1[S-] | 239 ± 3 | [1,3] shift of a group |

---

CCC1=NOC(C)(F)CC1

| product | barrier (kJ/mol) | kind |
|---|---|---|
| C/C=C1\CCC(C)(F)ON1 | 281 ± 3 | [1,3] hydrogen shift |
| C=C(F)CC/C(CC)=N\O | 301 ± 3 |  |
| C=C(C)F.C=C(CC)N=O | 310 ± 3 | retro-[4+2] cycloaddition |
| CC/N=C1\CCC(C)(F)O1 | 327 ± 3 |  |
| C=C(F)CCC(CC)N=O | 332 ± 3 |  |
| CC/C(C/C=C(/C)F)=N/O | 360 ± 3 |  |
| CCC(C/C=C(\C)F)N=O | 385 ± 3 |  |
| CC/C(=C/CC(C)F)N=O | 435 ± 3 |  |